Calculated reaction energies (gas phase, no zero-point energy; products apart; closed-shell steps only)

reactant: C#CC1(O)SCC12CC2
product: C#CC(=O)C1(CS)CC1
reaction energy: -52 ± 3 kJ/mol

reactant: C#CC1(O)SCC12CC2
product: C#C/C(O)=C1/CCSC1
reaction energy: -107 ± 3 kJ/mol

reactant: C#CC1(O)SCC12CC2
product: OC1=C=CSCC12CC2
reaction energy: -18 ± 3 kJ/mol

reactant: C#CC1(O)SCC12CC2
product: C=C=C(O)C1(C=S)CC1
reaction energy: -15 ± 3 kJ/mol

reactant: C#CC1(O)SCC12CC2
product: C=C=C(O)SCC1=CC1
reaction energy: 125 ± 3 kJ/mol

reactant: C#CC1(O)SCC12CC2
product: C#C.O=C1SCC12CC2
reaction energy: -1 ± 3 kJ/mol

reactant: C#CC1(O)SCC12CC2
product: C=C1OC12SCC21CC1
reaction energy: 9 ± 3 kJ/mol

reactant: C#CC1(O)SCC12CC2
product: OC12[C-]3CC4CC41C[S+]32
reaction energy: 125 ± 3 kJ/mol

reactant: C=N[C@@H](C)N(C)[C@H](S)Cl
product: C=NC(C)N(C)C=S.Cl
reaction energy: -7 ± 3 kJ/mol

reactant: C=N[C@@H](C)N(C)[C@H](S)Cl
product: C/C=N/C.C=NC(S)Cl
reaction energy: 70 ± 3 kJ/mol

reactant: C=N[C@@H](C)N(C)[C@H](S)Cl
product: CC1N(C)[CH-][S+](Cl)N1C
reaction energy: 24 ± 3 kJ/mol

reactant: C=N[C@@H](C)N(C)[C@H](S)Cl
product: C=CN=C.CNC(S)Cl
reaction energy: 81 ± 3 kJ/mol

reactant: CC(=O)CN1CO1
product: C=NCOC(C)=O
reaction energy: -226 ± 2 kJ/mol

reactant: CC(=O)CN1CO1
product: CC(=O)/C=N/CO
reaction energy: -188 ± 2 kJ/mol

reactant: CC(=O)CN1CO1
product: C=NC(C)=O.C=O
reaction energy: -115 ± 2 kJ/mol

reactant: CC(=O)CN1CO1
product: C/C(O)=C\N1CO1
reaction energy: 36 ± 2 kJ/mol

reactant: CC(=O)CN1CO1
product: C=C(O)CN1CO1
reaction energy: 45 ± 2 kJ/mol

reactant: C=NC(C)(/C=C\Br)NN
product: C#N.C/C(=C\CBr)NN
reaction energy: -22 ± 3 kJ/mol

reactant: C=NC(C)(/C=C\Br)NN
product: C#N.C/C(=C/CBr)NN
reaction energy: -18 ± 3 kJ/mol

reactant: C=NC(C)(/C=C\Br)NN
product: CC1(/C=C\Br)NCNN1
reaction energy: -52 ± 3 kJ/mol

reactant: O=C1C=CSN(S)C1
product: O=C1CC=[S+]N([S-])C1
reaction energy: 122 ± 9 kJ/mol

reactant: O=C1C=CSN(S)C1
product: C=NS.O=C=CC=S
reaction energy: 122 ± 2 kJ/mol

reactant: O=C1C=CSN(S)C1
product: O=C(/C=C\S)CN=S
reaction energy: 89 ± 9 kJ/mol

reactant: O=C1C=CSN(S)C1
product: O=C1CN2SCC1S2
reaction energy: -33 ± 2 kJ/mol

reactant: O=C1C=CSN(S)C1
product: O=C(/C=N/S)CC=S
reaction energy: 24 ± 2 kJ/mol

reactant: O=C1C=CSN(S)C1
product: OC1=C=CSN(S)C1
reaction energy: 175 ± 2 kJ/mol

reactant: O[C@@]12COCC[C@H]1CCO2
product: O=C1COCCC1CCO
reaction energy: 12 ± 2 kJ/mol

reactant: CN1CNSC1
product: C=NSCNC
reaction energy: 34 ± 2 kJ/mol

reactant: CN1CNSC1
product: CN(C=S)CN
reaction energy: -61 ± 2 kJ/mol

reactant: C=CC(C)(C=N)OC(C)C
product: C#N.C/C=C(\C)OC(C)C
reaction energy: 13 ± 3 kJ/mol

reactant: C=CC(C)(C=N)OC(C)C
product: C/C=C(/C)C=N.CC(C)=O
reaction energy: -22 ± 3 kJ/mol

reactant: C=CC(C)(C=N)OC(C)C
product: C/C=C(\C)C=N.CC(C)=O
reaction energy: -27 ± 3 kJ/mol

reactant: C=CC(C)(C=N)OC(C)C
product: C=C/C(C)=C\N.CC(C)=O
reaction energy: -14 ± 3 kJ/mol

reactant: C=CC(C)(C=N)OC(C)C
product: C=CC.C=CC(C)(O)C=N
reaction energy: 58 ± 3 kJ/mol

reactant: C=CC(C)(C=N)OC(C)C
product: C=C=C(C)C=N.CC(C)O
reaction energy: 88 ± 3 kJ/mol

reactant: C=CC(C)(C=N)OC(C)C
product: CC(C)OC1(C)C=NCC1
reaction energy: -64 ± 3 kJ/mol

reactant: C=CC(C)(C=N)OC(C)C
product: CC(C)O[C@@]1(C)C=N[C@H]1C
reaction energy: 25 ± 3 kJ/mol